Lowest calculated barriers found (electronic energies, gas phase; reactants and products apart; closed-shell steps only; machine-learned potential)

product, barrier, reaction energy (kcal/mol)

Start: N=C1CCCC1N
N[C@@]12CCC[C@@H]1N2	58 ± 1	14 ± 1
N.N=C1C=CCC1	74 ± 1	11 ± 1
NC1=CCCC1N	77 ± 1	2 ± 1
CCCC(N)C#N	95 ± 1	0 ± 1
N#CCCCCN	96 ± 2	1 ± 1
N=CCCCC=N	100 ± 1	17 ± 1
CCCC(=N)C=N	100 ± 1	11 ± 1

Start: COC(O[SiH3])C1=CB1
B=C1C[SiH2]OC1OC	37 ± 1	-4 ± 1
C=O.[SiH3]O/C=C1/BC1	57 ± 1	33 ± 1
C=O.[SiH3]O/C=C1\BC1	57 ± 1	30 ± 1
COC=C=CBO[SiH3]	59 ± 1	-33 ± 1
B=C1CCOC1O[SiH3]	63 ± 1	2 ± 1

Start: CC(O)(C#N)C(=N)C=O
C[C@@]1(C#N)O[C@H](O)C1=N	57 ± 1	12 ± 1
CC(=O)C#N.N=C=CO	57 ± 1	39 ± 1
CC1(O)C(=N)N=C1C=O	94 ± 1	24 ± 1

Start: C=C(F)NCO.NC1=C(CS)C1
N[C@@]1(C/C(F)=N/CO)C[C@H]1CS	22 ± 1	-51 ± 1
N=C1C[C@@]1(CS)C[C@@H](F)NCO	35 ± 1	-40 ± 1
C[C@@](F)(NCO)[C@@]1(CS)C=C1N	39 ± 1	-30 ± 1
C[C@@](F)(NCO)[C@]1(N)C=C1CS	41 ± 1	-23 ± 1
C=C(F)NCO[C@@]1(CS)C[C@@H]1N	57 ± 1	-33 ± 1